Computed barriers and reaction energies (gas phase, electronic energies; relative to the pair in contact; products in contact; from a machine-learned potential, ±0.5 kcal/mol)

N#CC#[CH:1].N#[C-:2] → N#CC#[C-:1].N#[CH:2] (hydrogen transfer between molecules): broken C1-H3; formed H3-C2; barrier 4 kcal/mol; ΔE = 0 kcal/mol

N#CC#[CH:1].N#[C-:2] → N#C/[C-]=[CH:1]\[C:2]#N (addition): formed C1-C2; barrier 15 kcal/mol; ΔE = -18 kcal/mol

C#CC#[N:1].N#[C-:2] → [CH-]=C=C=[N:1][C:2]#N (addition): formed N1-C2; barrier 50 kcal/mol; ΔE = +33 kcal/mol